Partners for CCl: lowest calculated barriers found (gas phase, no zero-point energy; relative to the pair in contact; products in contact)

| partner | products | barrier (kcal/mol) | reaction energy (kcal/mol) |
|---|---|---|---|
| nitronium | O=[NH+][O-].[CH2+]Cl | 36.6 ± 0.5 | 23.5 ± 0.4 |
| cyanomethanide | CCC#N.[Cl-] | 6.2 ± 0.3 | -55.9 ± 0.3 |
| bromide | CBr.[Cl-] | 15.3 ± 0.2 | 6.6 ± 0.3 |
| fluoride | CF.[Cl-] | 3.4 ± 0.2 | -26.2 ± 0.2 |
| azide ion | CN=[N+]=[N-].[Cl-] | 13.7 ± 0.3 | -10.4 ± 0.4 |
| nitrite | CON=O.[Cl-] | 13.2 ± 0.4 | -7.9 ± 0.4 |
| methanethiolate | CSC.[Cl-] | 6.0 ± 0.3 | -31.6 ± 0.3 |
| cyanide | CC#N.[Cl-] | 9.6 ± 0.3 | -38.7 ± 0.3 |
| acetaldehyde enolate | C=COC.[Cl-] | 8.2 ± 0.4 | -22.4 ± 0.3 |
| methoxymethyl cation | C[O+](C)CCl | 44.0 ± 0.3 | -4.6 ± 0.3 |
| methoxide | COC.[Cl-] | 1.6 ± 0.3 | -42.9 ± 0.3 |
| acetylium | C/[O+]=C(/C)Cl | 45.3 ± 0.4 | -2.9 ± 0.3 |
| hydroxide | CO.[Cl-] | 2.4 ± 0.2 | -53.2 ± 0.2 |
| acetate | COC(C)=O.[Cl-] | 12.8 ± 0.5 | -10.2 ± 0.4 |
| borohydride | B.C.[Cl-] | 14.9 ± 0.2 | -12.8 ± 0.2 |
| hydroperoxide ion | COO.[Cl-] | 2.2 ± 0.3 | -38.6 ± 0.3 |